Calculated reaction energies (gas phase, electronic energies; relative to separate molecules; products apart, ions in contact; ±0.6 kcal/mol)

reaction, reaction energy (kcal/mol)
CNCOC(=N)C(N)S>>C=NC.NC(=O)C(N)S  1.6
CNCOC(=N)C(N)S>>C=[NH+]C.N=C(O)C(N)[S-]  31.9
CNCOC(=N)C(N)S>>CNCOC(=N)C([NH3+])[S-]  16.9
CNCOC(=N)C(N)S>>CNCOC(=N)C=N.S  17.7
CNCOC(=N)C(N)S>>C=N.CNC(=O)C(N)S  1.0
C=NCC1=C(CC)SCN1>>C=NC/C([NH+]=C)=C(/[S-])CC  18.6
C=NCC1=C(CC)SCN1>>CCC12SCN=C1CN2C  14.4
BC(C)(NC#C)OC>>C=O.[BH3-]/C(C)=[NH+]/C#C  18.1
BC(C)(NC#C)OC>>BC(C)(N=C=C)OC  -13.7
CC(C)NO.NCN=C=O>>CC(C)N(O)/C(O)=N\CN  1.0
C[C@H]1CN[C@H](S)[C@@H]1SN>>C[C@H]1C[NH2+][C@H]([S-])[C@@H]1SN  17.3
C[C@H]1CN[C@H](S)[C@@H]1SN>>CC(CNC=S)CSN  -1.1
CC1=C(C#CC#N)CC1>>C=C(C)C(=C)C#CC#N  -5.0
CC1=C(C#CC#N)CC1>>C=C1CCC1=C=CC#N  4.9
CC1=C(C#CC#N)CC1>>N#CC#C[C@]12CC[C@H]1C2  10.5